Easiest reactions found, calculated (gas phase, electronic energies; products apart; ±0.7 kcal/mol)

product, barrier, reaction energy (kcal/mol)

**O=C1C(=O)[C@H](Cl)CO[C@@H]1O**
O=C1[C@@H](O)OC[C@H]1Cl.[C-]#[O+]	45.2	-0.6
O=CC(=O)C(=O)C(Cl)CO	52.4	+8.1
Cl.O=C1C=COC(O)C1=O	59.4	+5.8
O=C1[C@@H]2OC[C@@H](Cl)[C@@]1(O)O2	65.4	+13.2
O=CC(Cl)C(=O)/C(O)=C/O	66.2	+0.3
C=C(Cl)C(=O)C(=O)C(O)O	67.0	+3.5
O=CC(Cl)C(=O)/C(O)=C\O	72.0	+1.6